Computed reactions and their energies (electronic energies, gas phase; reactants and products apart; closed-shell steps only; from a machine-learned potential, ±0.8 kcal/mol)

reactant: CO/[CH:3]=C\[NH:4]O.CS/[N:1]=[CH:2]\O
product: CO[CH:3](/C=[N:4]\O)[N:1](SC)[CH2:2]O
bonds: broken N4-H5; formed N1-C3, C2-H5
reaction energy: -17.2 kcal/mol


reactant: CC[SiH2][C:1](C)(CO)[CH2:2][NH:3]C
product: CC[SiH2][CH:1](C)CO.C[N:3]=[CH2:2]
bonds: broken C1-C2, N3-H4; formed C1-H4
reaction energy: +19.1 kcal/mol

reactant: CNCC(C)([SiH2]C[CH3:1])[CH2:2][OH:3]
product: CNCC1(C)[SiH2]C[CH2:1][CH2:2]1.[OH2:3]
bonds: broken C1-H4, C2-O3; formed C1-C2, O3-H4
reaction energy: -3.1 kcal/mol

reactant: CNCC(C)(CO)[SiH2:3][CH2:2][CH3:1]
product: CNCC(C)(CO)[SiH:3]([CH3:1])[CH3:2]
bonds: broken C1-C2, Si3-H4; formed C1-Si3, C2-H4
reaction energy: -13.2 kcal/mol


reactant: CC(=O)C(=[S:1])[S:2][CH:3](OCO)[CH3:4]
product: CC(=O)C([SH:1])=[S:2].OCO[CH:3]=[CH2:4]
bonds: broken S2-C3, C4-H5; formed S1-H5
reaction energy: +24.1 kcal/mol

reactant: CC(=O)C(=S)SC(C)[O:1][CH2:2][OH:3]
product: CC(=O)C(=S)SC(C)[OH:1].[CH2:2]=[O:3]
bonds: broken O1-C2, O3-H4; formed O1-H4
reaction energy: +18.3 kcal/mol

reactant: CC(OCO)SC(=S)C([CH3:1])=[O:2]
product: CC(OCO)SC(=S)C(=[CH2:1])[OH:2]
bonds: broken C1-H3; formed O2-H3
reaction energy: +11.5 kcal/mol